[R]C1(C)OCCO1: calculated barriers against R (gas phase, electronic energies; closed-shell steps only; lowest routes found; from a machine-learned potential, ±0.5 kcal/mol)

R = isopropenyl: C=C(C)C1(C)OCCO1 → C=COC(C)(O)C(=C)C

barrier, kcal/mol
CC1(C2CC2)OCCO1 → C=COC(C)(O)C1CC1: 84
CC1(CF)OCCO1 → C=COC(C)(O)CF: 83
CC1OCCO1 → C=COC(C)O: 83
CC1(C(F)(F)F)OCCO1 → C=COC(C)(O)C(F)(F)F: 82
CC1(C(F)F)OCCO1 → C=COC(C)(O)C(F)F: 82
C=C(C)C1(C)OCCO1 → C=COC(C)(O)C(=C)C: 83
CCC1(C)OCCO1 → C=COC(C)(O)CC: 84